Loss of carbon monoxide, calculated (gas phase, no zero-point energy; products apart; closed-shell steps only; from a machine-learned potential)

reaction energy, barrier in eV
O=C1C2CC(Cl)[B-]12C#[O+] → [C-]#[O+].[O+]#C[B-]1=CCC1Cl: 0.12 ± 0.03, 1.11 ± 0.03
O=C=C1NCC(S)O1 → O=CNCC=S.[C-]#[O+]: -1.49 ± 0.02, 1.52 ± 0.03
CC1=NS[SiH2]C(=O)C1=O → CC1=NS[SiH2]C1=O.[C-]#[O+]: -0.44 ± 0.03, 1.80 ± 0.03
O=C(F)C1=NS1 → N#CSF.[C-]#[O+]: -0.37 ± 0.02, 2.59 ± 0.09
CC1C=CCOC1=C=O → CC1=COCC=C1.[C-]#[O+]: -0.60 ± 0.02, 2.75 ± 0.02
O=C/C=C\Br → C=CBr.[C-]#[O+]: 0.06 ± 0.02, 3.77 ± 0.02